Calculated reactions, lowest barriers found (electronic energies, gas phase; products apart; machine-learned potential, ±0.6 kcal/mol)

C=CC(=C)B(N)C(C)S
- CC(S)B(N)C1=CCC1: barrier 44.3 kcal/mol, energy change 7.5 kcal/mol
- C=C1B(N)[C@H](C)S[C@@H]1C: barrier 54.1 kcal/mol, energy change -14.9 kcal/mol
- C=C1CCSC(C)B1N: barrier 60.6 kcal/mol, energy change -17.2 kcal/mol
- C=C1B(N)[C@H](C)S[C@H]1C: barrier 62.3 kcal/mol, energy change -15.5 kcal/mol
- C=CB(N)C(=C)C=C.S: barrier 65.1 kcal/mol, energy change 21.6 kcal/mol